Easiest reactions found, calculated (gas phase, no zero-point energy; relative to separate molecules; products apart, ions in contact; closed-shell steps only)

# CC1=CSC=NC1=S.COC(=O)ON1OS1
* COC(=O)ON=O.C[C@]12S[C@H]1SC=NC2=S, reaction energy -177 ± 5 kJ/mol   barrier 21 ± 5 kJ/mol
* COC(=O)OSC1=C(C)C(N2OS2)SC=N1, reaction energy -108 ± 5 kJ/mol   barrier 196 ± 10 kJ/mol
* CO[C@]1(ON2OS2)O[C@@H]2N=C(S1)C(C)=CS2, reaction energy +212 ± 5 kJ/mol   barrier 224 ± 5 kJ/mol

# C=C=C1CN[C@H]2OC[C@@H]1C2=O
* C=C=C1CN=CC(=O)C1CO, reaction energy -5 ± 3 kJ/mol   barrier 242 ± 3 kJ/mol
* CC#CCNC1OC=CC1=O, reaction energy +9 ± 3 kJ/mol   barrier 274 ± 3 kJ/mol
* C=C=C1C[NH2+]C=C([O-])C1C=O, reaction energy +121 ± 3 kJ/mol   barrier 295 ± 3 kJ/mol
* C=C=C(C=N)C1COC=C1O, reaction energy +69 ± 3 kJ/mol   barrier 300 ± 3 kJ/mol
* C=C=C1C=COC(C=O)NC1, reaction energy +55 ± 3 kJ/mol   barrier 308 ± 3 kJ/mol
* C=C=CCNC1OC=CC1=O, reaction energy +23 ± 3 kJ/mol   barrier 314 ± 3 kJ/mol

# CCN1CCC(C)(C=O)S1
* C=C(C=O)CCN(S)CC, reaction energy +84 ± 3 kJ/mol   barrier 236 ± 9 kJ/mol
* C/C=N/CCC(C)(S)C=O, reaction energy -1 ± 3 kJ/mol   barrier 269 ± 9 kJ/mol
* C=CC(C)(C=O)SNCC, reaction energy +59 ± 3 kJ/mol   barrier 305 ± 3 kJ/mol

# CNSC(C)=N.O=CCC1CC1
* CC(=N)SN(C)C(O)CC1CC1, reaction energy -67 ± 4 kJ/mol   barrier 158 ± 4 kJ/mol

# N[C@]1(C=S)C[C@H]1Cl
* [NH2+]=C1[C@H]([S-])C[C@H]1Cl, reaction energy +80 ± 2 kJ/mol   barrier 98 ± 2 kJ/mol
* CC(Cl)C(N)=C=S, reaction energy -20 ± 2 kJ/mol   barrier 165 ± 9 kJ/mol
* NC(=C=S)CCCl, reaction energy -9 ± 2 kJ/mol   barrier 167 ± 9 kJ/mol

# C=C(C)C(C)/N=C(\F)CS
* C=C(C)C(C)N=C=CS.F, reaction energy +117 ± 3 kJ/mol   barrier 206 ± 3 kJ/mol

# CC(C)(N)SCCl
* C=S.CC(C)=[NH2+].[Cl-], reaction energy +88 ± 2 kJ/mol   barrier 114 ± 2 kJ/mol
* C=C(C)SCCl.N, reaction energy +77 ± 2 kJ/mol   barrier 322 ± 2 kJ/mol

# C/C=C(/C)C(=S)C#CCC
* C=C/C(C)=C(\S)C#CCC, reaction energy -5 ± 3 kJ/mol   barrier 112 ± 3 kJ/mol
* C=C/C(C)=C(/S)C#CCC, reaction energy -7 ± 3 kJ/mol   barrier 243 ± 9 kJ/mol